[1,3] hydrogen shift: 15 computed examples (gas phase, no zero-point energy; closed-shell steps only; from a machine-learned potential, ±2 kJ/mol)

barrier, reaction energy in kJ/mol
- [BH3-][S+]=C=NCC → BS/C=N/CC: 53, -95
- NCCC(N)=C=C(O)CS → NCC/C(N)=C\C(=O)CS: 165, -119
- CCC/C=C(\S)OCC → CCCCC(=S)OCC: 206, -67
- C=C(O)C1(C(C)CF)C=C1 → CC(=O)C1(C(C)CF)C=C1: 237, -59
- C#CN(NC=C)C(=N)C=O → C#CN(/N=C/C)C(=N)C=O: 259, -45
- O=C=C(Cl)C(Cl)Cl → O=CC(Cl)=C(Cl)Cl: 265, -22
- CC(C)C(=O)CCl → CC(C)/C(O)=C\Cl: 272, 45
- C=CC(C)C(=O)BC → C=C/C(C)=C(/O)BC: 279, -17
- C=C(O)C(=O)C(O)=S → CC(=O)C(=O)C(O)=S: 286, -19
- C=C=C(C)SC(=O)CCF → C=C=C(C)S/C(O)=C/CF: 286, 71
- CC/C=N/C1(C)CC1 → C/C=C/NC1(C)CC1: 290, 16
- COC(=O)C(C)C(C)=O → C=C(O)C(C)C(=O)OC: 294, 42
- C=N[C@@H](C)[C@H](N)/C=C(\N)Cl → C=N[C@@H](C)[C@H](N)CC(=N)Cl: 295, -27
- FC#C/N=C1\CN1 → FC#CNC1=NC1: 296, -2
- O=C(Br)C(=O)[C@H]1[C@@H]2C[C@@H]21 → O=C(Br)/C(O)=C1/[C@H]2C[C@@H]12: 328, 33